Ring opening: 10 computed examples (gas phase, electronic energies; ±0.6 kcal/mol)

barrier in kcal/mol
N#CC1=NC(O)(C=N)C1>>C=C(C#N)/N=C(\O)C=N  39.6
C[C@@]1(Cl)C=C[C@]1(C)O>>C/C(O)=C/C=C(\C)Cl  37.9
CCC1=C(F)CS1>>C=C(F)C(=S)CC  29.4
C=C1C=CN1OSC=S>>C=C=C/C=N/OSC=S  21.6
NC1(N)OC=C(S)S1>>NC(=[NH2+])S/C(S)=C\[O-]  12.7
CN1C=C(CO)C1(C)SC#N>>C/N=C/C(CO)=C(\C)SC#N  27.4
NC1(CF)CC=N1>>C=C/N=C(/N)CF  23.9
C[C@]12N[C@@H](S)SC(=O)N1S2>>CC1=[N+]([S-])C(=O)SC(S)N1  15.1
CC1(CN=O)C=CO1>>C/C(=C/C=O)CN=O  27.0
C=C(CN)C1C=CC1>>C=C/C=C\C(=C)CN  36.8